Computed reactions and their energies (gas phase, electronic energies; products apart; from a machine-learned potential, ±0.7 kcal/mol)

reaction, reaction energy (kcal/mol)
C=CP(C)CCC(C)(O)S>>C=CP(C)CCC(C)=S.O,12
C=CP(C)CCC(C)(O)S>>C=CP(C)CCC(C)=O.S,8
C=CP(C)CCC(C)(O)S>>C/C=P\C.C=CC(C)(O)S,28
C=CP(C)CCC(C)(O)S>>C=CP(C)CCC(=C)O.S,20
C=CP(C)CCC(C)(O)S>>C=CP(C)C/C=C(\C)S.O,14
C=CP(C)CCC(C)(O)S>>C=CP(C)CCC(=C)S.O,16
C=CP(C)CCC(C)(O)S>>C=CP(C)CC.CC(O)=S,8
C=CP(C)CCC(C)(O)S>>CP1CC[C@@H]([C@](C)(O)S)C1,-18
C=CP(C)CCC(C)(O)S>>C[C@@H]1[C@@H]([C@](C)(O)S)CP1C,-4
OC1=C(O)NC1>>C=C(O)C(=N)O,-35
OC1=C(O)NC1>>NCC(O)=C=O,-10
OC1=C(O)NC1>>[O-]C1C[NH+]=C1O,17
OC1=C(O)NC1>>O=CCN[C]O,-3
OC1=C(O)NC1>>O=C1CNC1=O.[H][H],-6
OC1=C(O)NC1>>O[C@@H]1N2C[C@]12O,12
CSC(C)/C(C)=C/Br>>C/C=C(\C)CBr.C=S,26
CSC(C)/C(C)=C/Br>>C/C=C(/C)C(Br)SC,1
CSC(C)/C(C)=C/Br>>C[C@@H]1SC[C@@]1(C)CBr,-4
CSC(C)/C(C)=C/Br>>CSCC/C(C)=C/Br,3
C#CNC(O)COC(=C)F>>C=C(F)OCC=O.C=C=N,3
C#CNC(O)COC(=C)F>>C[C@@]1(F)C=C=N[C@@H](O)CO1,-19
C#CNC(O)COC(=C)F>>C[C@@]1(F)C=C=N[C@H](O)CO1,-22
C#CNC(O)COC(=C)F>>C#CN.C=C(F)OCC=O,17
C#CNC(O)COC(=C)F>>C#CN1[C@@H](O)CO[C@@]1(C)F,-26
C#CNC(O)COC(=C)F>>C=C(F)O/C=C\O.C=C=N,6
C#CNC(O)COC(=C)F>>C#C/N=C/COC(=C)F.O,13
C#CNC(O)COC(=C)F>>C=C(F)O[C@@H]1C[C]N[C@H]1O,-5
C#CNC(O)COC(=C)F>>C=C=NC(O)COC(=C)F,-14